[1,6] hydrogen shift: 4 computed examples (gas phase, no zero-point energy; closed-shell steps only; machine-learned potential, ±0.7 kcal/mol)

barrier, reaction energy in kcal/mol
C=C=C=C(C)OC → C=[O+][C-](C)C#CC: 76, 34
C#CB/C(S)=C(/C)N → C=C=[BH-]C(=[SH+])C(C)=N: 50, 27
C=C(O)/C(C)=C(/CC)N(C)C → C=[N+](C)[C-](CC)/C(C)=C(/C)O: 59, 22
C=C/C(=N/C(F)=C(/C)Cl)NN → C=C[C-](/N=C(/F)C(C)Cl)[NH+]=N: 21, 7